Retro-[4+2] cycloaddition: 6 computed examples (gas phase, no zero-point energy; products apart; closed-shell steps only)

(reaction energy, barrier; kcal/mol)
- CC1=C=C(C)C(C)CC1 → C=C(C)C#CC.C=CC: 16.6 ± 0.4, 48.1 ± 0.4
- C[C@H]1CN2CN=CC[C@H]2O1 → C=CN=C.CC1CN=CO1: 26.5 ± 0.7, 46.4 ± 0.7
- OOC1=CCCOO1 → C=CC(=O)OO.C=O: -53.8 ± 0.3, 8.6 ± 0.3
- N#CC1=CCCOC1 → C=CC(=C)C#N.C=O: 29.9 ± 0.6, 53.5 ± 0.6
- CC1COC=N/C1=C/C=O → C=CC.O=CC=C=NC=O: 41.9 ± 0.7, 65.0 ± 0.7
- CC(O)(P)OC1=NOCCS1 → C=C.CC(O)(P)OC(=S)N=O: 47.9 ± 2.1, 61.8 ± 0.8